Loss of ethanol: 6 computed examples (gas phase, no zero-point energy; products apart; closed-shell steps only; machine-learned potential, ±0.5 kcal/mol)

barrier, reaction energy in kcal/mol
C=C(OCC)C(C)(O)CC>>C#CC(C)(O)CC.CCO  85.2  36.5
CO[C@@H](O)[C@](C)(O)[C@H](C)O>>CCO.COC(O)C(C)=O  103.1  17.7
CCON(C)C(O)Cl>>C=NC(O)Cl.CCO  59.6  -12.7
CCSC(O)F>>CCO.FC=S  80.6  26.4
C/C=N\OC(N)(F)OCC>>C/C=N\OC(=N)F.CCO  60.4  20.9
CCO[C@@H](OP)[C@@H](C)CC>>CC/C(C)=C\OP.CCO  71.5  20.5